Computed reactions and their energies (electronic energies, gas phase; relative to separate molecules; products in contact; closed-shell steps only; ±0.03 eV)

reaction, reaction energy (eV)
CC(Br)CF.NN>>CC(CF)[NH2+]N.[Br-],-0.56
Br.CC(Br)c1ccccc1>>C[C@H](Br)[C@@]1(Br)C=CC=CC1,0.58
Br.CC(Br)c1ccccc1>>C[C@H](Br)[C@@H]1C=C[C@@H](Br)C=C1,0.59
Br.CC(Br)c1ccccc1>>C[C@H](Br)C1=C[C@@H](Br)CC=C1,0.48
Br.CC(Br)c1ccccc1>>C[C@H](Br)C1=CC=CC[C@H]1Br,0.45
Br.CC(Br)c1ccccc1>>C[C@H](Br)C1=CC[C@@H](Br)C=C1,0.47
Br.CC(Br)c1ccccc1>>C[C@H](Br)C1=CC=C[C@H](Br)C1,0.45
Br.CC(Br)c1ccccc1>>C[C@H](Br)[C@H]1C=CC=C[C@@H]1Br,0.59
Br.CC(Br)c1ccccc1>>C[C@H](Br)[C@@H]1C=CC=C[C@H]1Br,0.57
Br.CC(Br)c1ccccc1>>C[C@H](Br)C1=CC=CC[C@@H]1Br,0.43
CSC(C)Br.O=P(O)(O)O>>CSC(C)(Br)P(O)(O)(O)O,1.24
CSC(C)Br.O=P(O)(O)O>>CSC(Br)CP(O)(O)(O)O,1.09